Computed reactions and their energies (electronic energies, gas phase; products apart; ±0.6 kcal/mol)

Start: C=NN(C=C1CC1)CCl
* C#N.ClC/N=C/C1CC1, ΔE -25.5 kcal/mol  (loss of hydrogen cyanide)
* C#N.ClCNC=C1CC1, ΔE -13.8 kcal/mol  (loss of hydrogen cyanide)